Calculated barriers (gas phase, electronic energies; closed-shell steps only)

product, barrier (kJ/mol)

Reactions of CP(C)c1cncs1
CP(C)c1c[nH+][c-]s1	316 ± 2  ([1,2] hydrogen shift)
CP1CC12C=NCS2	349 ± 3
CP(C)C=C=NC=S	379 ± 2
CC1=CN=CSP1C	409 ± 2

---

Reactions of C[CH+]CCO
C=CCC[OH2+]	5 ± 1  ([1,5] hydrogen shift)
CC1CC[OH+]1	6 ± 1  (ring closure (ring of 4))
CCCC=[OH+]	18 ± 1
C1CC[OH+]C1	40 ± 1
CC(C)C=[OH+]	51 ± 1
C/C=C\C[OH2+]	69 ± 1  ([1,3] hydrogen shift)
C/C=C/C[OH2+]	70 ± 1  ([1,3] hydrogen shift)
C=CC.C=[OH+]	76 ± 1  (dissociation)
CC1C[OH+]C1	80 ± 1
C[C+](C)CO	86 ± 1